Lowest calculated barriers found (gas phase, no zero-point energy; products apart; closed-shell steps only; machine-learned potential)

Reactions of CSC(Cl)(OC#N)N1CC1
→ CSC#N.O=C(Cl)N1CC1: Ea = 46.6 ± 0.7 kcal/mol, reaction energy -16.0 ± 0.7 kcal/mol
→ CS/C(Cl)=N\CCN=C=O: Ea = 48.2 ± 0.7 kcal/mol, reaction energy -46.4 ± 0.7 kcal/mol
→ CS/C(Cl)=N\CCOC#N: Ea = 49.0 ± 0.7 kcal/mol, reaction energy -19.2 ± 0.7 kcal/mol
→ CSCC/N=C(/Cl)OC#N: Ea = 58.2 ± 2.1 kcal/mol, reaction energy -14.4 ± 0.7 kcal/mol
→ C[N+]1(C([S-])(Cl)OC#N)CC1: Ea = 73.5 ± 0.7 kcal/mol, reaction energy 16.6 ± 0.7 kcal/mol  ([1,3] shift of a group)
Reactions of O[C@@H](Cl)C[C@@H]1CCNN1
→ Cl.O=CCC1CCNN1: Ea = 38.8 ± 0.6 kcal/mol, reaction energy 17.4 ± 0.6 kcal/mol  (loss of hydrogen chloride)
Reactions of C=CC/C(=N\O)C(F)F
→ C[C@@H]1C[C@@]1(N=O)C(F)F: Ea = 42.7 ± 0.6 kcal/mol, reaction energy 17.9 ± 0.6 kcal/mol
→ CC1CC(C(F)F)=NO1: Ea = 51.3 ± 0.6 kcal/mol, reaction energy -14.6 ± 0.6 kcal/mol
→ C=CCC(NO)=C(F)F: Ea = 80.4 ± 0.6 kcal/mol, reaction energy 20.9 ± 0.6 kcal/mol  ([1,3] hydrogen shift)
Reactions of C1CC(C2=NNCC2)C1
→ C1=C(C2CCC2)[N-][NH2+]C1: Ea = 59.7 ± 0.6 kcal/mol, reaction energy 39.1 ± 0.6 kcal/mol  (hydrogen shift)
→ C1CC([C-]2CCN=[NH+]2)C1: Ea = 68.1 ± 0.6 kcal/mol, reaction energy 25.8 ± 0.6 kcal/mol  ([1,2] hydrogen shift)
→ C1CC(=C2CCNN2)C1: Ea = 79.9 ± 0.6 kcal/mol, reaction energy 14.4 ± 0.6 kcal/mol  ([1,3] hydrogen shift)
→ C=CC(N=N)C1CCC1: Ea = 85.7 ± 0.6 kcal/mol, reaction energy 25.2 ± 0.6 kcal/mol
→ C/C=C(\N=N)C1CCC1: Ea = 86.8 ± 0.7 kcal/mol, reaction energy 18.4 ± 0.6 kcal/mol
→ C1CC(C2CCN=N2)C1: Ea = 110.1 ± 2.1 kcal/mol, reaction energy 3.6 ± 0.6 kcal/mol  ([1,3] hydrogen shift)